Easiest reactions found, calculated (gas phase, no zero-point energy; products apart; closed-shell steps only)

C=C=CCC(C)OC
1. C=CC=C.C=COC; barrier 240 ± 1 kJ/mol, energy change 38 ± 1 kJ/mol


CON1C[C@](O)(Cl)C[C@H]1Cl
1. CON1CC(=O)CC1Cl.Cl; barrier 145 ± 3 kJ/mol, energy change 20 ± 3 kJ/mol
2. CON1CC(O)=CC1Cl.Cl; barrier 185 ± 3 kJ/mol, energy change 75 ± 3 kJ/mol
3. CO.O[C@]1(Cl)C=N[C@H](Cl)C1; barrier 242 ± 3 kJ/mol, energy change -79 ± 3 kJ/mol
4. CO.OC1(Cl)CN=C(Cl)C1; barrier 269 ± 3 kJ/mol, energy change -96 ± 3 kJ/mol
5. CO[C@@H]1N[C@H](Cl)C[C@@]1(O)Cl; barrier 348 ± 3 kJ/mol, energy change -157 ± 3 kJ/mol


C=C(Br)C(Br)OC
1. C/C(Br)=C\Br.C=O; barrier 226 ± 2 kJ/mol, energy change 46 ± 2 kJ/mol
2. C/C(Br)=C/Br.C=O; barrier 230 ± 2 kJ/mol, energy change 48 ± 2 kJ/mol
3. COC1CC1(Br)Br; barrier 236 ± 2 kJ/mol, energy change 60 ± 2 kJ/mol
4. C=C(Br)C=O.CBr; barrier 286 ± 2 kJ/mol, energy change 19 ± 2 kJ/mol
5. Br.C=C=C(Br)OC; barrier 320 ± 2 kJ/mol, energy change 149 ± 2 kJ/mol
6. Br.C#CC(Br)OC; barrier 320 ± 2 kJ/mol, energy change 147 ± 2 kJ/mol
7. C=C(OC)C(Br)Br; barrier 341 ± 2 kJ/mol, energy change 1 ± 2 kJ/mol


C=CP1CC1=O
1. O=C1CCC=P1; barrier 110 ± 9 kJ/mol, energy change -141 ± 2 kJ/mol
2. C=C1OCC=P1; barrier 132 ± 2 kJ/mol, energy change -71 ± 2 kJ/mol
3. O=C1CC=PC1; barrier 142 ± 2 kJ/mol, energy change -146 ± 2 kJ/mol
4. C/C=P\C=C=O; barrier 157 ± 2 kJ/mol, energy change -74 ± 2 kJ/mol
5. C=C=PC(=C)O; barrier 185 ± 2 kJ/mol, energy change 11 ± 2 kJ/mol